Calculated reactions, lowest barriers found (gas phase, no zero-point energy; reactants and products apart; closed-shell steps only)

Reactions of CC1=NC(=O)C1=S.O=CS

| product | barrier (kcal/mol) | reaction energy (kcal/mol) |
|---|---|---|
| CC1=NC(O)(OC=S)C1=S | 15.6 ± 0.7 | -3.0 ± 0.7 |
| CC(=N)C(=S)C(=O)OC=S | 16.6 ± 0.7 | -19.3 ± 0.7 |
| C=C1C(=S)C(=O)N1C(O)S | 35.2 ± 0.7 | -10.5 ± 0.7 |
| CC1=NC(O)(SC=O)C1=S | 42.8 ± 0.8 | -7.8 ± 0.7 |

Reactions of C=C(Cl)N1C[SiH]1C

| product | barrier (kcal/mol) | reaction energy (kcal/mol) |
|---|---|---|
| C=C=NC[SiH](C)Cl | 31.8 ± 0.5 | -32.0 ± 0.5 |
| C[SiH]1CN=C(Cl)C1 | 40.0 ± 0.5 | -26.4 ± 0.5 |
| C=[SiH]C/N=C(/C)Cl | 41.6 ± 0.5 | 15.2 ± 0.5 |
| C=[Si](C)/N=C(\C)Cl | 43.9 ± 2.1 | -11.2 ± 0.5 |
| C=[SiH]C/N=C(\C)Cl | 45.8 ± 0.5 | 20.4 ± 0.5 |
| C/C(Cl)=[N+]1\[CH-][SiH]1C | 51.7 ± 0.5 | 24.8 ± 0.5 |
| C/C(Cl)=[N+]1/C[Si-]1C | 53.5 ± 0.5 | 11.5 ± 0.5 |

Reactions of C=CC(C)P(C)C=O

| product | barrier (kcal/mol) | reaction energy (kcal/mol) |
|---|---|---|
| C/C=C/CO/C=P\C | 39.3 ± 0.6 | 16.6 ± 0.6 |
| C/C=C/CO/C=P/C | 40.4 ± 0.6 | 15.9 ± 0.6 |
| CC1=CCC(O)P1C | 52.0 ± 0.6 | -13.2 ± 0.6 |
| C/C=C/CC1OP1C | 54.3 ± 0.6 | 0.8 ± 0.6 |
| C[C@H]1C(=O)P(C)[C@@H]1C | 62.4 ± 0.6 | -12.5 ± 0.6 |

Reactions of C=CN(C)C(C)(C)O

| product | barrier (kcal/mol) | reaction energy (kcal/mol) |
|---|---|---|
| C/C=N/C.CC(C)=O | 33.9 ± 0.6 | 4.3 ± 0.6 |

Reactions of C[C@]12C[C@H](NN1)S2

| product | barrier (kcal/mol) | reaction energy (kcal/mol) |
|---|---|---|
| C1S[C@@H]2C[C@H]1NN2 | 85.4 ± 0.6 | -17.4 ± 0.5 |

Reactions of C=C(N)OC1=NOCCO1

| product | barrier (kcal/mol) | reaction energy (kcal/mol) |
|---|---|---|
| C#CN.O=C1NOCCO1 | 47.7 ± 0.7 | 26.0 ± 0.7 |
| C=C(N)OC(=N)OCC=O | 59.4 ± 2.1 | -33.9 ± 0.7 |
| CC(=N)OC1=NOCCO1 | 62.6 ± 0.7 | -9.7 ± 0.7 |
| C=CONC(=O)OC(=C)N | 72.9 ± 0.7 | -7.1 ± 0.7 |
| C=CO/C(=N\O)OC(=C)N | 85.9 ± 0.7 | 13.5 ± 0.7 |

Reactions of C=C(P)C(F)=S.NC1(F)C2=C1C2

| product | barrier (kcal/mol) | reaction energy (kcal/mol) |
|---|---|---|
| N[C@]1(F)[C@H]2C[C@]21CC(=P)C(F)=S | 0.5 ± 0.9 | -79.2 ± 0.8 |

Reactions of C/N=C1\C=C[C@H](C)[C@@H](Cl)O1

| product | barrier (kcal/mol) | reaction energy (kcal/mol) |
|---|---|---|
| C/N=c1\ccc(C)co1.Cl | 42.4 ± 0.7 | 9.7 ± 0.7 |
| CN=C=CCC(C)C(=O)Cl | 76.5 ± 0.7 | 7.6 ± 0.7 |
| CNC1=CC=C(C)C(Cl)O1 | 77.1 ± 0.7 | -3.2 ± 0.7 |
| C\N=C(O)/C=C\C(C)=C\Cl | 78.8 ± 0.8 | 7.7 ± 0.7 |
| C=NC1=CC[C@H](C)[C@@H](Cl)O1 | 84.5 ± 0.8 | 1.3 ± 0.7 |
| CNC1=C[C@@H]2C[C@@H]2[C@@H](Cl)O1 | 85.7 ± 2.2 | 11.6 ± 0.7 |